Easiest reactions found, calculated (electronic energies, gas phase; reactants and products apart; closed-shell steps only)

Reactant: C[C@H]1SNCN(C)[C@H]1[SiH3]
Product: C=NS[C@H](C)[C@H]([SiH3])NC
Barrier: 2.39 ± 0.03 eV
Reaction energy: 0.64 ± 0.03 eV

Reactant: C[C@H]1SNCN(C)[C@H]1[SiH3]
Product: CC1C([SiH3])N(C)C[NH+]1[S-]
Barrier: 2.58 ± 0.09 eV
Reaction energy: 0.67 ± 0.03 eV

Reactant: BrC1CCN=N1.NC1=C(N)CC1
Product: N=C1CC[C@]1(N)N1NCC[C@H]1Br
Barrier: 0.89 ± 0.04 eV
Reaction energy: -0.92 ± 0.04 eV

Reactant: BrC1CCN=N1.NC1=C(N)CC1
Product: N=C1CC[C@]1(N)N1NCC[C@@H]1Br
Barrier: 1.07 ± 0.04 eV
Reaction energy: -0.88 ± 0.04 eV

Reactant: BrC1CCN=N1.NC1=C(N)CC1
Product: N[C@H]1CC[C@]1(N)N1CCC(Br)=N1
Barrier: 1.49 ± 0.04 eV
Reaction energy: -1.18 ± 0.04 eV

Reactant: C=C(Cl)[C@H]1OC[C@@H]1C
Product: C=CCO/C=C(/C)Cl
Barrier: 2.64 ± 0.02 eV
Reaction energy: 0.07 ± 0.02 eV

Reactant: C=C(Cl)[C@H]1OC[C@@H]1C
Product: C=C(Cl)C=O.C=CC
Barrier: 2.78 ± 0.02 eV
Reaction energy: 0.32 ± 0.02 eV

Reactant: C=C(Cl)[C@H]1OC[C@@H]1C
Product: C=C(Cl)/C=C/C.C=O
Barrier: 3.08 ± 0.02 eV
Reaction energy: 0.38 ± 0.02 eV

Reactant: C=C(Cl)[C@H]1OC[C@@H]1C
Product: C#C[C@H]1OC[C@@H]1C.Cl
Barrier: 3.17 ± 0.02 eV
Reaction energy: 1.50 ± 0.02 eV

Reactant: C=C(Cl)[C@H]1OC[C@@H]1C
Product: C=C=C1OCC1C.Cl
Barrier: 3.38 ± 0.02 eV
Reaction energy: 1.37 ± 0.02 eV

Reactant: C=C(Cl)[C@H]1OC[C@@H]1C
Product: C=C(Cl)C1[OH+]C[C-]1C
Barrier: 3.99 ± 0.02 eV
Reaction energy: 3.91 ± 0.03 eV

Reactant: COc1c[pH][nH]c1=O
Product: COC1=C([O-])[NH+]=PC1
Barrier: 1.64 ± 0.03 eV
Reaction energy: 1.23 ± 0.09 eV

Reactant: COc1c[pH][nH]c1=O
Product: COc1c[pH]nc1O
Barrier: 2.12 ± 0.02 eV
Reaction energy: 0.38 ± 0.02 eV

Reactant: COc1c[pH][nH]c1=O
Product: COc1cp[nH]c1O
Barrier: 3.60 ± 0.02 eV
Reaction energy: 0.12 ± 0.02 eV

Reactant: COc1c[pH][nH]c1=O
Product: CO/C(C=P#[NH+])=C\[O-]
Barrier: 3.68 ± 0.03 eV
Reaction energy: 1.58 ± 0.02 eV

Reactant: COc1c[pH][nH]c1=O
Product: CO/C=C/PN=C=O
Barrier: 3.95 ± 0.02 eV
Reaction energy: 0.36 ± 0.02 eV